O=C(Cl)CC1CO1 with 11 partners: lowest calculated barriers found (gas phase, electronic energies; reactants and products apart; ±0.6 kcal/mol)

phosphine: O=C(CC1CO1)[PH3]Cl, barrier 21.7 kcal/mol, ΔE 12.5 kcal/mol
hydrogen bromide: Cl.O=C(Br)CC1CO1, barrier 22.7 kcal/mol, ΔE -1.2 kcal/mol
phosphaethene: O=C(CPCl)CC1CO1, barrier 23.9 kcal/mol, ΔE -39.1 kcal/mol
hydrogen fluoride: Cl.O=C(F)CC1CO1, barrier 25.0 kcal/mol, ΔE -3.2 kcal/mol
dimethylamine: CN(C)[C@](O)(Cl)C[C@@H]1CO1, barrier 27.9 kcal/mol, ΔE -13.8 kcal/mol
aniline: O[C@](Cl)(C[C@H]1CO1)Nc1ccccc1, barrier 33.2 kcal/mol, ΔE -7.4 kcal/mol
1-methoxybutadiene: CO/C=C/[C@H](C)O/C(Cl)=C\[C@H]1CO1, barrier 35.8 kcal/mol, ΔE 0.8 kcal/mol
silane: O=CCC1CO1.[SiH3]Cl, barrier 36.1 kcal/mol, ΔE -24.6 kcal/mol
hydrogen cyanide: N=CO/C(Cl)=C\C1CO1, barrier 41.8 kcal/mol, ΔE 12.0 kcal/mol
methyl vinyl ether: COCCO/C(Cl)=C\C1CO1, barrier 49.1 kcal/mol, ΔE 6.9 kcal/mol
imidazole: O[C@](Cl)(C[C@H]1CO1)n1ccnc1, barrier 53.2 kcal/mol, ΔE -6.5 kcal/mol